Computed reactant, transition state and product (gas phase, electronic energies; from a machine-learned potential, ±2 kJ/mol)

C/C=C(/N)C(C)[SiH3] → C=C/C(N)=C/C.[SiH4]

Reactant (Å):
C 0.3 0.5 -2.5
C -0.7 0.8 -1.5
C -0.6 0.6 -0.1
N -1.6 1.0 0.8
C 0.6 -0.1 0.5
C 1.1 0.6 1.8
Si 0.2 -1.9 0.7
H 0.6 -0.6 -2.4
H -0.1 0.6 -3.5
H 1.2 1.1 -2.4
H -1.7 1.3 -1.8
H -2.4 1.3 0.4
H -1.7 0.4 1.6
H 1.4 -0.0 -0.3
H 1.3 1.7 1.6
H 0.4 0.5 2.6
H 2.0 0.1 2.1
H 1.4 -2.6 1.4
H -0.0 -2.6 -0.6
H -1.0 -2.0 1.6

Transition state (Å), 234 kJ/mol above it:
C 0.1 0.3 -2.3
C -0.7 1.0 -1.4
C -0.5 1.0 -0.1
N -1.4 1.5 0.8
C 0.7 0.4 0.4
C 1.0 0.4 1.9
Si 0.3 -1.9 -0.1
H 0.3 -1.0 -1.5
H -0.2 0.1 -3.3
H 1.2 0.4 -2.2
H -1.8 1.2 -1.7
H -2.4 1.5 0.5
H -1.3 1.2 1.8
H 1.6 0.5 -0.2
H 1.0 1.4 2.3
H 0.2 -0.2 2.4
H 1.9 -0.1 2.1
H 1.4 -2.2 0.8
H 0.3 -3.1 -0.9
H -1.0 -1.8 0.6

Product (Å), at 102 kJ/mol:
C 0.0 0.8 -2.5
C -0.7 1.3 -1.5
C -0.4 1.1 -0.1
N -1.6 1.1 0.7
C 0.8 0.9 0.4
C 1.1 0.6 1.9
Si 0.2 -2.5 -0.0
H 0.4 -2.1 -1.4
H -0.2 1.1 -3.5
H 0.9 0.2 -2.3
H -1.5 2.0 -1.7
H -2.4 0.7 0.3
H -1.4 0.8 1.7
H 1.6 1.0 -0.2
H 1.0 1.5 2.5
H 0.4 -0.1 2.3
H 2.1 0.2 2.0
H 1.4 -2.3 0.8
H -0.1 -4.0 -0.0
H -1.0 -1.8 0.6

Bond lengths, start to saddle to product (Å; atoms in order): C1–H8 1.09, 1.49, 3.14; C5–Si7 1.88, 2.39, 3.52; Si7–H8 3.46, 1.66, 1.47


CNC(C)(CBr)OC → C/N=C(\C)CBr.CO (loss of methanol)

Reactant (Å):
C 0.2 1.9 1.0
N -0.7 0.8 0.6
C -0.0 -0.4 0.2
C 0.8 -1.0 1.4
C -1.2 -1.4 -0.2
Br -0.6 -3.0 -0.9
O 0.9 -0.3 -0.9
C 0.4 0.2 -2.1
H -0.4 2.8 1.1
H 0.7 1.7 1.9
H 1.0 2.1 0.2
H -1.3 1.1 -0.1
H 1.6 -0.3 1.5
H 0.2 -1.0 2.2
H 1.2 -2.0 1.1
H -1.8 -0.9 -0.9
H -1.8 -1.6 0.7
H 1.2 0.3 -2.7
H -0.1 1.1 -2.0
H -0.3 -0.6 -2.5

Transition state (Å), 221 kJ/mol above it:
C 0.6 1.8 1.3
N -0.4 0.9 0.8
C -0.2 -0.4 0.7
C 1.0 -1.0 1.4
C -1.4 -1.2 0.3
Br -0.9 -2.8 -0.7
O -0.1 0.4 -1.4
C -0.0 0.1 -2.8
H 0.1 2.8 1.3
H 0.8 1.6 2.3
H 1.4 1.8 0.6
H -0.8 1.1 -0.2
H 1.9 -0.4 1.2
H 0.8 -1.0 2.5
H 1.1 -2.0 1.1
H -2.1 -0.7 -0.3
H -1.9 -1.6 1.2
H 0.9 0.5 -3.2
H -0.9 0.6 -3.3
H -0.0 -0.9 -3.0

Product (Å), at 26 kJ/mol:
C 1.3 1.4 1.1
N 0.3 0.6 0.5
C 0.0 -0.6 0.9
C 0.7 -1.3 2.1
C -1.0 -1.3 0.2
Br -0.3 -2.8 -0.8
O -0.4 1.8 -2.1
C -1.0 0.8 -2.9
H 1.0 2.4 1.2
H 1.6 1.0 2.1
H 2.2 1.3 0.5
H -0.2 1.4 -1.2
H 1.8 -1.3 1.9
H 0.5 -0.8 3.0
H 0.3 -2.3 2.1
H -1.5 -0.7 -0.6
H -1.8 -1.8 0.8
H -1.0 1.2 -3.9
H -2.0 0.7 -2.5
H -0.5 -0.1 -2.9

Bond lengths, start to saddle to product (Å; atoms in order): N2–H12 1.01, 1.07, 1.94; C3–O7 1.43, 2.28, 3.83; O7–H12 2.71, 1.61, 0.97